Calculated reactions, lowest barriers found (gas phase, electronic energies; relative to separate molecules; ±4 kJ/mol)

Reactions of BC.O=C1C=C(B(O)O)C(=O)O1
- CBOC(=O)/C(=C\C=O)B(O)O: ΔE -133 kJ/mol, Ea = 54 kJ/mol
- BOC(=O)/C(=C\C(C)=O)B(O)O: ΔE -108 kJ/mol, Ea = 139 kJ/mol